[R]CC(=NC)OC ([1,3] shift of a group): computed barriers for 17 substituents R (electronic energies, gas phase; closed-shell steps only; lowest routes found; from a machine-learned potential, ±2 kJ/mol)

R = amino: C/N=C(\CN)OC → CN(C)C(=O)CN

| R | barrier relative to R = H (kJ/mol) | reaction energy (kJ/mol) |
|---|---|---|
| hydroxymethyl | -10 | -84 |
| dihydroxyboryl | -9 | -85 |
| difluoromethyl | -3 | -73 |
| oxiranyl | -2 | -75 |
| cyano | -1 | -75 |
| tert-butyl | -1 | -68 |
| methyl | -1 | -74 |
| methylsulfonyl | -1 | -79 |
| trifluoromethoxy | 0 | -74 |
| chloro | 0 | -73 |
| bromo | 0 | -73 |
| amino | 0 | -81 |
| H | 0 | -72 |
| acetoxy | 2 | -78 |
| methoxymethyl | 2 | -72 |
| aminomethyl | 5 | -75 |
| methoxy | 5 | -75 |
(R = H: 230 kJ/mol)